Lowest calculated barriers found (gas phase, no zero-point energy; products apart; closed-shell steps only; from a machine-learned potential)

# CCCC(O)(O)/C(C)=C(/C)F
- C/C=C(\C)F.CCCC(=O)O: barrier 3.09 ± 0.03 eV   reaction energy -0.20 ± 0.03 eV
- C/C(F)=C(\C)C(=O)O.CCC: barrier 3.55 ± 0.03 eV   reaction energy -0.15 ± 0.03 eV

# CC1OCOC1=N
- C=CC(N)=O.C=O: barrier 2.63 ± 0.02 eV   reaction energy 0.56 ± 0.02 eV  (loss of formaldehyde)
- CC1OCNC1=O: barrier 2.93 ± 0.02 eV   reaction energy -0.56 ± 0.02 eV  ([1,3] shift of a group)
- C=O.CC1NC1=O: barrier 2.95 ± 0.02 eV   reaction energy 1.97 ± 0.02 eV  (loss of formaldehyde)
- C=CC(=N)OCO: barrier 3.23 ± 0.02 eV   reaction energy 0.25 ± 0.02 eV
- COC(=N)C(C)=O: barrier 4.22 ± 0.09 eV   reaction energy -0.02 ± 0.02 eV
- CC1N=COCO1: barrier 4.32 ± 0.09 eV   reaction energy 0.11 ± 0.02 eV
- CCOCOC#N: barrier 4.57 ± 0.02 eV   reaction energy 0.92 ± 0.02 eV

# ClC#CC1=NOO1
- O=NC(=O)C#CCl: barrier 0.70 ± 0.09 eV   reaction energy -1.97 ± 0.09 eV  (ring opening)

# C[C@H](F)[C@]1(C)CCON1
- CC(F)C1(C)CC[NH+]1[O-]: barrier 2.39 ± 0.09 eV   reaction energy 1.13 ± 0.03 eV  ([1,2] shift of a group)
- C=CC1(C)CCON1.F: barrier 2.56 ± 0.03 eV   reaction energy 0.78 ± 0.03 eV  (loss of hydrogen fluoride)
- C=C[C@](C)(NO)[C@H](C)F: barrier 3.76 ± 0.03 eV   reaction energy 0.53 ± 0.03 eV